Loss of ethylene, calculated (gas phase, electronic energies; products apart; closed-shell steps only)

barrier, reaction energy in kJ/mol
C=C=N[C@H](CC)[C@@H](C)O → C=C.C=C/N=C/C(C)O: 227 ± 3, 81 ± 3
CC=C=NSCC → C/C=C\N=S.C=C: 229 ± 2, 129 ± 9
C#CC(Br)(C#CO)CC → C#CC(Br)=C=CO.C=C: 235 ± 3, 72 ± 3
C#CC(C)(CC)CCCCl → C=C.C=C=C(C)CCCCl: 241 ± 3, 105 ± 3
C=C(F)/C(CCC)=C(\C)Br → C=C.C=C(F)C(=C)C(C)Br: 249 ± 3, 107 ± 3
CCC1(C#N)COC1=S → C=C.N#CC1=C(S)OC1: 262 ± 3, 182 ± 3
C=CC(C)C#COCC → C=C.C=CC(C)C#CO: 269 ± 2, 82 ± 2
CC=C=NSCC → C=C.CC=C=NS: 270 ± 2, 121 ± 2
C=C(BC)N(C)CC → C=C.C=C(BC)NC: 316 ± 2, 105 ± 2
CCCC(C(C)C)N(C)C → C=C.CC(C)C(C)N(C)C: 390 ± 9, 100 ± 3